Computed reactions and their energies (electronic energies, gas phase; products apart; ±0.6 kcal/mol)

reaction, reaction energy (kcal/mol)
C[C@@](O)(S)[C@H]1C=CCO1>>CC(=S)C1C=CCO1.O,12.5
C[C@@](O)(S)[C@H]1C=CCO1>>CC(=O)C1C=CCO1.S,10.1
C[C@@](O)(S)[C@H]1C=CCO1>>C1=COCC1.CC(=O)S,6.7
C[C@@](O)(S)[C@H]1C=CCO1>>C=C(O)C1C=CCO1.S,20.8
C[C@@](O)(S)[C@H]1C=CCO1>>C/C(O)=C1\C=CCO1.S,12.4
C[C@@](O)(S)[C@H]1C=CCO1>>C1=COCC1.C=C(O)S,25.9
C[C@@](O)(S)[C@H]1C=CCO1>>CC(O)S.c1ccoc1,6.9
C[C@@](O)(S)[C@H]1C=CCO1>>C1=CCOC1.CC(O)=S,12.1
N=C1OO/C1=C(\N)CN>>NCC1(N)NC(=O)C1=O,-75.6
N=C1OO/C1=C(\N)CN>>N#C/C(OO)=C(/N)CN,-12.5